Calculated reaction energies (gas phase, electronic energies; products apart; closed-shell steps only; from a machine-learned potential, ±0.6 kcal/mol)

O/C=C(\F)C1CCOC1
* F.O=C=CC1CCOC1, ΔE = +5.3 kcal/mol  (loss of hydrogen fluoride)
* OC[C@]1(F)[C@@H]2COC[C@@H]21, ΔE = +9.1 kcal/mol
* CCC(C=O)/C(F)=C/O, ΔE = -2.5 kcal/mol
* C=CC(CO)/C(F)=C/O, ΔE = +9.0 kcal/mol